Calculated barriers (gas phase, no zero-point energy; relative to separate molecules; ±0.05 eV)

reaction, barrier (eV)
C=CO.N#Cc1ccc(CN=C=S)cc1 -> N#CC1=C[C@@H](CC=O)[C@H](CN=C=S)C=C1 | 1.95